[R]C=CN(C)C with water (addition): calculated barriers against R (gas phase, electronic energies; relative to separate molecules; lowest routes found; ±0.6 kcal/mol)

R = chloromethyl: CN(C)/C=C/CCl.O → CN(C)C(O)CCCl

barrier, kcal/mol
C=CN(C)C.O → CC(O)N(C)C: 37.4
C#CC/C=C/N(C)C.O → C#CCCC(O)N(C)C: 37.8
CN(C)/C=C/CCl.O → CN(C)C(O)CCCl: 37.9
CN(C)/C=C/CO.O → CN(C)C(O)CCO: 39.0
CN(C)/C=C/C1CCC1.O → CN(C)C(O)CC1CCC1: 39.2
CN(C)/C=C/S.O → CN(C)C(O)CS: 39.2
CN(C)/C=C/N.O → CN(C)C(O)CN: 39.6
CS/C=C/N(C)C.O → CSCC(O)N(C)C: 39.9
CN(C)/C=C/CCO.O → CN(C)C(O)CCCO: 40.1
CN(C)/C=C/B(O)O.O → CN(C)C(O)CB(O)O: 40.2
CN(C)/C=C/c1cccs1.O → CN(C)C(O)Cc1cccs1: 41.6
COC(=O)/C=C/N(C)C.O → COC(=O)CC(O)N(C)C: 41.9
CC(=O)/C=C/N(C)C.O → CC(=O)CC(O)N(C)C: 41.9
CN(C)/C=C/C#N.O → CN(C)C(O)CC#N: 43.1